Calculated reactions (gas phase, electronic energies; relative to separate molecules; ±0.5 kcal/mol)

# C/C=C/C(=O)O.C1=CCC=C1
  C[C@H]1[C@H](C(=O)O)[C@@H]2C=C[C@H]1C2   activation energy 15 kcal/mol  ([4+2] cycloaddition)
  C/C=C/C(=O)OC1C=CCC1   activation energy 44 kcal/mol  (addition)
  C/C=C(/C(=O)O)C1C=CCC1   activation energy 47 kcal/mol  (addition)
# C#[N+][O-].C=C/C=C/c1cccs1
  C1=NOC(/C=C/c2cccs2)C1   activation energy 13 kcal/mol  ([3+2] cycloaddition)
  C=C[C@H]1ON=C[C@@H]1c1cccs1   activation energy 15 kcal/mol  ([3+2] cycloaddition)
  [O-]/N=C\C/C=C\C=C1\C=CC=[S+]1   activation energy 15 kcal/mol  (addition)
  C=C/C=C/[C@]12ON=C[C@H]1C=CS2   activation energy 20 kcal/mol  ([3+2] cycloaddition)
  C=C/C=C/C1=[S+]C(/C=N\[O-])C=C1   activation energy 21 kcal/mol  (addition)
# C=C(C)C1CCC1.C=CO
  CC(C)(CC=O)C1CCC1   activation energy 28 kcal/mol  (addition)
  CC(CC(C)O)=C1CCC1   activation energy 39 kcal/mol  (addition)
  C=C(C)[C@H]1CC[C@H]1[C@H](C)O   activation energy 90 kcal/mol  (addition)
# BC.C=C/C=C\N
  CBC(C)/C=C\N   activation energy -3 kcal/mol  (addition)
# Br.C=C/C=C/CC
  CCC/C=C\CBr   activation energy 23 kcal/mol  (addition)
  CC/C=C/C(C)Br   activation energy 26 kcal/mol  (addition)
  C/C=C/C(Br)CC   activation energy 27 kcal/mol  (addition)
  C=CC(Br)CCC   activation energy 32 kcal/mol  (addition)
  C=CCC(Br)CC   activation energy 33 kcal/mol  (addition)
  CCC/C=C/CBr   activation energy 33 kcal/mol  (addition)
# C=C/C=C/COC.N
  C/C=C\C(N)COC   activation energy 43 kcal/mol  (addition)
  COC/C=C/C(C)N   activation energy 60 kcal/mol  (addition)